Substituent effects on [R]C(CN(C)C)N=O ([1,3] hydrogen shift), calculated (gas phase, no zero-point energy; lowest routes found; from a machine-learned potential)

R = vinyl: C=CC(CN(C)C)N=O → C=CC(C=[N+](C)C)N[O-]

barrier, reaction energy (kcal/mol)
- vinyl  41.4 ± 0.7  18.8 ± 0.6
- oxiranyl  42.7 ± 0.7  20.2 ± 0.7
- H  43.8 ± 0.5  20.2 ± 2.1
- carboxymethyl  44.5 ± 0.8  23.1 ± 2.1
- isopropenyl  48.8 ± 0.7  35.1 ± 2.1